Lowest calculated barriers found (gas phase, electronic energies; reactants and products apart; from a machine-learned potential, ±0.6 kcal/mol)

Start: C/C(=C\Br)CN.FCC12C[PH]1=N2
→ C[C@@H](CN)[C@@H](Br)[C@@]1(CF)CP=N1: Ea = 24.7 kcal/mol; ΔE = -19.1 kcal/mol
→ CC(CN)(CBr)P12=NC1(CF)C2: Ea = 38.1 kcal/mol; ΔE = -30.8 kcal/mol
→ C=C(CN)[C@@H](Br)N1PC[C@@H]1CF: Ea = 45.6 kcal/mol; ΔE = -18.5 kcal/mol
→ CC(CN)C(Br)P12=NC1(CF)C2: Ea = 71.0 kcal/mol; ΔE = -29.5 kcal/mol

* * *

Start: C=C(CCCS)OCO
→ C=O.CC(=O)CCCS: Ea = 33.7 kcal/mol; ΔE = 2.5 kcal/mol
→ CC1(OCO)CCCS1: Ea = 42.6 kcal/mol; ΔE = -16.6 kcal/mol
→ C=C(O)CCCS.C=O: Ea = 50.3 kcal/mol; ΔE = 15.0 kcal/mol
→ C=C(C)OCO.C=CS: Ea = 58.2 kcal/mol; ΔE = 22.7 kcal/mol
→ C=C(CC)OCO.C=S: Ea = 83.0 kcal/mol; ΔE = 26.0 kcal/mol

* * *

Start: O[C@@]12CCC[C@@H](N1)S2
→ OC1=[NH+]C([S-])CCC1: Ea = 15.9 kcal/mol; ΔE = 7.6 kcal/mol
→ OC1([S-])CCCC=[NH+]1: Ea = 28.3 kcal/mol; ΔE = 6.8 kcal/mol